Reactions found by calculation (electronic energies, gas phase; reactants and products apart; closed-shell steps only)

reactant: CC([CH:3](C)[N:2](C)[CH2:1]C)=[O:4]
product: C/C(=[CH:3]\C)[OH:4].C/[CH:1]=[N:2]\C
bonds: broken C1-H5, N2-C3; formed O4-H5
barrier: 63.7 ± 0.6 kcal/mol
reaction energy: +23.2 ± 0.6 kcal/mol

reactant: CC(=O)C(C)[N:3](C)[CH2:2][CH3:1]
product: CC(=O)C(C)[NH:3]C.[CH2:1]=[CH2:2]
bonds: broken C1-H4, C2-N3; formed N3-H4
barrier: 70.8 ± 0.6 kcal/mol
reaction energy: +19.3 ± 0.6 kcal/mol

reactant: CCN(C)[CH:1](C)[C:2](=O)[CH3:3]
product: CCN(C)[C:1](C)=[C:2]=O.[CH4:3]
bonds: broken C1-H4, C2-C3; formed C3-H4
barrier: 88.2 ± 0.6 kcal/mol
reaction energy: +29.2 ± 0.6 kcal/mol

reactant: CCN(C)[CH:1](C)[C:2](=O)[CH3:3]
product: CCN(C)[CH2:1]C.O=[C:2]=[CH2:3]
bonds: broken C1-C2, C3-H4; formed C1-H4
barrier: 89.1 ± 0.6 kcal/mol
reaction energy: +27.9 ± 0.6 kcal/mol

reactant: CNC[C@@:1]1([Cl:2])[NH:3][C@@H:4]1[OH:5]
product: CNC[C:1](=[NH:3])[CH:4]=[O:5].[ClH:2]
bonds: broken C1-Cl2, N3-C4, O5-H6; formed Cl2-H6
barrier: 40.8 ± 0.6 kcal/mol
reaction energy: -5.8 ± 0.6 kcal/mol

reactant: CNC[C@@]1(Cl)[NH:1][C@@H:2]1[OH:3]
product: CNCC1(Cl)[N:1]=[CH:2]1.[OH2:3]
bonds: broken N1-H4, C2-O3; formed O3-H4
barrier: 63.6 ± 0.6 kcal/mol
reaction energy: +23.5 ± 0.6 kcal/mol

reactant: CN[CH2:1][C@:2]1(Cl)[C@@H](O)[NH:3]1
product: CN/[CH:1]=[C:2](/Cl)C(O)[NH2:3]
bonds: broken C1-H4, C2-N3; formed N3-H4
barrier: 85.3 ± 0.6 kcal/mol
reaction energy: -15.3 ± 0.6 kcal/mol

reactant: C=C(C)C(C)(O)[SiH2:1][CH2:2][F:3]
product: C=C(C)[C@@](C)(O)[Si@@H:1]([CH3:2])[F:3]
bonds: broken Si1-H4, C2-F3; formed Si1-F3, C2-H4
barrier: 53.2 ± 0.7 kcal/mol
reaction energy: -62.9 ± 0.6 kcal/mol

reactant: C=C(C)[C:1]([SiH2]CF)([CH3:2])[OH:3]
product: C=C(C)[C:1]([SiH2]CF)=[CH2:2].[OH2:3]
bonds: broken C1-O3, C2-H4; formed O3-H4
barrier: 62.0 ± 0.6 kcal/mol
reaction energy: +7.3 ± 0.6 kcal/mol

reactant: CC([SiH2]CF)([C:2](C)=[CH2:1])[OH:3]
product: CC1([SiH2]CF)[C:2](C)([CH3:1])[O:3]1
bonds: broken O3-H4; formed C1-H4, C2-O3
barrier: 65.9 ± 0.7 kcal/mol
reaction energy: +6.5 ± 0.6 kcal/mol

reactant: C=C(C)[C:1]([SiH2]CF)([CH3:2])[OH:3]
product: C=C(C)[C:1]([SiH2]CF)=[O:3].[CH4:2]
bonds: broken C1-C2, O3-H4; formed C2-H4
barrier: 89.6 ± 0.6 kcal/mol
reaction energy: +7.8 ± 0.6 kcal/mol

reactant: CC(C)(CC[SiH3])[C:1](=[NH:2])[Cl:3]
product: CC(C)(CC[SiH3])[C:1]#[N:2].[ClH:3]
bonds: broken C1-Cl3, N2-H4; formed Cl3-H4
barrier: 37.7 ± 0.6 kcal/mol
reaction energy: +3.0 ± 0.6 kcal/mol

reactant: CC(C)(CC[SiH3:1])[C:2](=N)[Cl:3]
product: CC(C)(CC[SiH2:1][Cl:3])[CH:2]=N
bonds: broken Si1-H4, C2-Cl3; formed Si1-Cl3, C2-H4
barrier: 55.0 ± 0.6 kcal/mol
reaction energy: -30.6 ± 0.6 kcal/mol

reactant: CC(C)(CC[SiH3:1])C(Cl)=[NH:2]
product: CC1(C)CC[SiH2:1][NH2+:2][C-]1Cl
bonds: broken Si1-H3; formed Si1-N2, N2-H3
barrier: 60.5 ± 2.1 kcal/mol
reaction energy: +28.3 ± 0.6 kcal/mol

reactant: CC(C)(CC[SiH3:1])[C:2](=N)[Cl:3]
product: CC1(C)CC[SiH2:1][C:2]1=N.[ClH:3]
bonds: broken Si1-H4, C2-Cl3; formed Si1-C2, Cl3-H4
barrier: 61.5 ± 0.6 kcal/mol
reaction energy: +3.2 ± 0.6 kcal/mol

reactant: CC(C)(CC[SiH3])[C:1](=[NH:2])[Cl:3]
product: CC(C)(CC[SiH3])/[CH:1]=[N:2]\[Cl:3]
bonds: broken C1-Cl3, N2-H4; formed C1-H4, N2-Cl3
barrier: 85.5 ± 0.6 kcal/mol
reaction energy: +30.0 ± 0.6 kcal/mol

reactant: C[C:1](C)(CC[SiH3])[C:2](Cl)=[NH:3]
product: C[CH:1](C)CC[SiH3].Cl[C:2]#[N:3]
bonds: broken C1-C2, N3-H4; formed C1-H4
barrier: 103.0 ± 0.7 kcal/mol
reaction energy: +25.1 ± 0.7 kcal/mol

reactant: CCOC[N:2]=[CH2:1].NC1=[C:3](N)C[CH2:4]1
product: CCOC[NH:2][CH2:1][C:3]1(N)C[CH:4]=C1N
bonds: broken C4-H5; formed C1-C3, N2-H5
barrier: 25.4 ± 0.8 kcal/mol
reaction energy: -24.0 ± 0.8 kcal/mol

reactant: N/[C:1](Cl)=[C:2](/N)C[PH2:3]
product: N[C@@H:1](Cl)[C@@:2]1(N)C[PH:3]1
bonds: broken P3-H4; formed C1-H4, C2-P3
barrier: 49.6 ± 0.5 kcal/mol
reaction energy: +3.0 ± 0.5 kcal/mol

reactant: N/C(=C(\Cl)[NH2:1])[CH2:2][PH2:3]
product: NC(C(Cl)=[NH:1])=[CH2:2].[PH3:3]
bonds: broken N1-H4, C2-P3; formed P3-H4
barrier: 50.1 ± 0.5 kcal/mol
reaction energy: +21.4 ± 0.5 kcal/mol

reactant: N/C(C[PH2:2])=C(\Cl)[NH2:1]
product: NC1=C(Cl)[NH:1][PH:2]C1.[H:3][H:4]
bonds: broken N1-H3, P2-H4; formed N1-P2, H3-H4
barrier: 71.0 ± 0.5 kcal/mol
reaction energy: +13.6 ± 0.5 kcal/mol

reactant: PC/C(=C(/Cl)[NH2:1])[NH2:2]
product: PCC(C(Cl)=[NH:1])=[NH:2].[H:3][H:4]
bonds: broken N1-H3, N2-H4; formed H3-H4
barrier: 93.8 ± 0.5 kcal/mol
reaction energy: +28.4 ± 0.5 kcal/mol